Calculated reaction energies (gas phase, electronic energies; relative to separate molecules; products apart, ions in contact; closed-shell steps only; machine-learned potential)

reaction, reaction energy (kcal/mol)
C=C(Cl)C(C)(N)CC>>C/C(N)=C(/C)Cl.C=C  22.4 ± 0.6
C=C(Cl)C(C)(N)CC>>C=C(Cl)C(=C)CC.N  15.1 ± 0.6
C=C(Cl)C(C)(N)CC>>C=C(Cl)/C(C)=C/C.N  13.4 ± 0.6
C=C(Cl)C(C)(N)CC>>C=CCl.CCC(C)=N  19.2 ± 0.6
C=C(Cl)C(C)(N)CC>>C=C(Cl)C(C)=N.CC  15.2 ± 0.6
C=CC(F)=C=CC(C)C>>CC(C)/C=C1\CC=C1F  -5.9 ± 0.6
C=CC(F)=C=CC(C)C>>C/C=C(/F)C#CC(C)C  -3.7 ± 0.6
C=CC(F)=C=CC(C)C>>CC(C)=CC1=C(F)C1C  17.3 ± 0.6
C=CC(F)=C=CC(C)C>>C=C/C(F)=C\C=C(C)C  -20.3 ± 0.6
C=CC(F)=C=CC(C)C>>C=C=C=C=CC(C)C.F  27.3 ± 0.7
CC(=S)OB(O)/C=N/O>>CC(=S)OB(O)/C=[NH+]/[O-]  5.0 ± 0.6
CC(=S)OB(O)/C=N/O>>CC(=S)OB(O)C#N.O  -34.4 ± 0.6
C1COC23O[S+]2[C-]3O1.C=C(Cl)C(F)=S>>FC1=C(Cl)C[C@@]23OCCO[C@@]2(OS3)S1  -55.2 ± 1.0
C=C=C=C([SiH3])C(=C)OC>>C=C=C1CC(OC)=C1[SiH3]  -1.3 ± 0.6
C=C=C=C([SiH3])C(=C)OC>>COC1=C([SiH3])C#CCC1  20.2 ± 0.6
C=C=C=C([SiH3])C(=C)OC>>C=C=CC(=[SiH2])C(=C)OC  11.1 ± 0.6
C=C=C=C([SiH3])C(=C)OC>>C=C=C1[SiH2]/C1=C(\C)OC  7.8 ± 0.6
C/C=C(/[SiH3])C(C)(O)Br>>Br.C/C=C(/[SiH3])C(C)=O  7.7 ± 0.6
C/C=C(/[SiH3])C(C)(O)Br>>Br.C=C/C([SiH3])=C(\C)O  17.2 ± 0.6
C/C=C(/[SiH3])C(C)(O)Br>>C/C=C\C(C)=O.[SiH3]Br  -14.7 ± 0.6
C/C=C(/[SiH3])C(C)(O)Br>>C=C(Br)/C([SiH3])=C\C.O  16.2 ± 0.6
CCC(=S)C(=N)CN>>C/C=C(\S)C(=N)CN  -0.4 ± 0.6
CCC(=S)C(=N)CN>>CCC(=S)C#N.CN  15.2 ± 0.6
NC(=S)NCF>>N/C(S)=N\CF  14.3 ± 0.4
NC(=S)NCF>>N=C(S)NCF  13.6 ± 0.4
NC(=S)NCF>>[NH3+]/C([S-])=N/CF  29.8 ± 0.4
NC(=S)NCF>>N=C([S-])[NH2+]CF  31.7 ± 0.4
NC(=S)NCF>>C=NC(N)=S.F  19.5 ± 0.4
NC(=S)NCF>>C=[NH+]C(N)(F)[S-]  40.7 ± 0.4
NC(=S)NCF>>N=C(N)SCF  12.9 ± 0.4
C=C1CNCCC1Br>>C=C1C=CC[NH2+]C1.[Br-]  3.3 ± 0.7
C=C1CNCCC1Br>>C=C(C)C(Br)CC=N  7.3 ± 0.6
C=C1CNCCC1Br>>C=C1C[NH2+]C[CH-]C1Br  69.1 ± 0.6
C=C1CNCCC1Br>>C[C@@]12CN1CC[C@H]2Br  8.3 ± 0.6
C=C1CNCCC1Br>>C[C@@]12CNC[C@@H]1[C@H]2Br  15.3 ± 0.6
C=C1CNCCC1Br>>C=NCC(=C)C(C)Br  14.9 ± 0.6
NC(=S)Nc1cccs1>>N/C(S)=N\c1cccs1  11.8 ± 0.6
NC(=S)Nc1cccs1>>N=C(S)Nc1cccs1  14.4 ± 0.6
NC(=S)Nc1cccs1>>[NH3+]/C([S-])=N/c1cccs1  24.7 ± 0.6
NC(=S)Nc1cccs1>>N=C([S-])/[NH+]=C1\CC=CS1  35.5 ± 0.6
NC(=S)Nc1cccs1>>N=C([S-])[NH2+]c1cccs1  34.0 ± 0.6
NC(=S)Nc1cccs1>>N=C1CC=CS1.N=C=S  31.3 ± 0.6
NC(=S)Nc1cccs1>>N=C([S-])/[NH+]=C1\C=CCS1  31.8 ± 0.6
NC(=S)Nc1cccs1>>NC(=S)/N=C1/CC=CS1  10.5 ± 0.6
CC(=O)CC1C=CC=CC=C1>>CC(=O)C[C@H]1[C@@H]2C=CC=C[C@@H]21  5.1 ± 0.5
CC(=O)CC1C=CC=CC=C1>>C[C@@]12C[C@H]3C=C[C@@H]1C=C[C@H]3O2  11.7 ± 0.5
CC(=O)CC1C=CC=CC=C1>>CC1=C[C@@H]2C=CC=CC[C@@H]2O1  4.7 ± 0.5
CC(=O)CC1C=CC=CC=C1>>C[C@@]1(O)CC2=C[C@H]1C=CC=C2  30.5 ± 0.5
CC(=O)CC1C=CC=CC=C1>>CC(=O)C[C@@H]1C=C[C@@H]2C=C[C@H]21  58.2 ± 0.6
C/N=N/C(=C=O)C(C)(Cl)C=O>>CN1N=C2C(=O)O[C@@H]1[C@@]2(C)Cl  31.0 ± 0.8
C/N=N/C(=C=O)C(C)(Cl)C=O>>C=NNC(=C=O)C(C)(Cl)C=O  5.6 ± 0.8